[1,6] hydrogen shift, calculated (gas phase, no zero-point energy; closed-shell steps only; machine-learned potential)

(barrier, reaction energy; kJ/mol)
CS(=O)CN(C#[NH+])[B-](F)(F)F → C[S+](O)CN(C#N)[B-](F)(F)F: 83 ± 3, +14 ± 3
CC#CSC(C)=C(C)C → C=C(C)/C(C)=[S+]\[C-]=C\C: 171 ± 3, +126 ± 3
C#CO/C(=C\C)C(C)(C)N → C=[C-]/[O+]=C(\C=C)C(C)(C)N: 188 ± 3, +169 ± 9
BC(N)=C=CCC#CCS → [BH2-]=C(N)/C=C/CC#CC=[SH+]: 217 ± 3, +49 ± 9
CC#COC#COC1CO1 → C=C=C=[O+]/[C-]=C/OC1CO1: 224 ± 2, +124 ± 9
CC#CSC(C)=C(C)C → C=C=[C-]/[S+]=C(/C)C(C)C: 236 ± 3, +160 ± 3
C=NC(=C=NC)/C=C/C → C=N[C]C(/C=C/C)=N\C: 241 ± 3, +58 ± 3
CO/C(=C\N)CC#N → CO/C(=C\[NH-])CC#[NH+]: 282 ± 2, +255 ± 2